Computed activation energies (gas phase, electronic energies; from a machine-learned potential, ±0.6 kcal/mol)

reactant: C=[C:1]=C(Cl)[CH:2](C)[CH:3]=[NH:4]
product: C=[CH:1]/C(Cl)=[CH:2]\C.[CH:3]#[N:4]
bonds: broken C2–C3, N4–H5; formed C1–H5
barrier: 37 kcal/mol

reactant: CC([C:2](Cl)=C=[CH2:1])[CH:3]=[NH:4]
product: C[C@H]1[C@@:2](Cl)(C#[CH:1])[C@H:3]1[NH2:4]
bonds: broken C1–H5; formed C2–C3, N4–H5
barrier: 44 kcal/mol

reactant: C[CH:3](C=[NH:4])[C:2](Cl)=C=[CH2:1]
product: C/[CH:3]=C\[NH:4][CH2:1]C#[C:2]Cl
bonds: broken C2–C3; formed C1–N4
barrier: 47 kcal/mol

reactant: N=C[CH:3]([C:2](Cl)=C=[CH2:1])[CH3:4]
product: Cl[C:2]#C[CH3:1].N=C[CH:3]=[CH2:4]
bonds: broken C2–C3, C4–H5; formed C1–H5
barrier: 62 kcal/mol

reactant: C=C=[C:1]([Cl:2])[CH:3](C)C=N
product: C=C=[C:1]=[C:3](C)C=N.[ClH:2]
bonds: broken C1–Cl2, C3–H4; formed Cl2–H4
barrier: 63 kcal/mol

reactant: C=[C:1]=C(Cl)[CH:2](C)[CH:3]=[NH:4]
product: C=[C:1]1C(Cl)=[C:2](C)[CH2:3][NH:4]1
bonds: broken C2–H5; formed C1–N4, C3–H5
barrier: 68 kcal/mol